Easiest reactions found, calculated (electronic energies, gas phase; products apart; closed-shell steps only; machine-learned potential)

{
 "reactant": "C[C@H](ON)C1=C[C@]1(O)S",
 "reactions_kcal_mol": [
  {
   "product": "C=C(C(=O)S)C(C)ON",
   "barrier": 34.8,
   "reaction_energy": -46.1,
   "error": 0.6
  },
  {
   "product": "C=C(C(O)=S)C(C)ON",
   "barrier": 38.0,
   "reaction_energy": -44.6,
   "error": 0.6
  }
 ]
}


{
 "reactant": "CC(C)(C)C(N)O",
 "reactions_kcal_mol": [
  {
   "product": "CC(C)(C)C=O.N",
   "barrier": 40.5,
   "reaction_energy": 9.4,
   "error": 0.5,
   "type": "loss of ammonia"
  },
  {
   "product": "CC(C)(C)C=N.O",
   "barrier": 53.3,
   "reaction_energy": 12.4,
   "error": 0.5,
   "type": "loss of water"
  },
  {
   "product": "CC(C)(C)C(N)=O.[H][H]",
   "barrier": 76.4,
   "reaction_energy": 8.3,
   "error": 0.5,
   "type": "loss of hydrogen"
  },
  {
   "product": "CC(C)C.NC=O",
   "barrier": 81.6,
   "reaction_energy": 0.8,
   "error": 0.5
  },
  {
   "product": "CC(C)(C)C(=N)O.[H][H]",
   "barrier": 94.1,
   "reaction_energy": 18.8,
   "error": 0.5,
   "type": "loss of hydrogen"
  },
  {
   "product": "CC(C)C.N=CO",
   "barrier": 96.2,
   "reaction_energy": 11.5,
   "error": 0.5
  },
  {
   "product": "CC(O)C(C)(C)N",
   "barrier": 117.0,
   "reaction_energy": 1.1,
   "error": 0.5
  }
 ]
}


{
 "reactant": "CP[C@]1(C)C=CC[C@H]1C#N",
 "reactions_kcal_mol": [
  {
   "product": "CP1N[C][C@@H]2CC=C[C@]21C",
   "barrier": 76.4,
   "reaction_energy": 39.7,
   "error": 2.1
  },
  {
   "product": "C/P=C(C)/C=C\\CCC#N",
   "barrier": 83.0,
   "reaction_energy": 14.3,
   "error": 0.8
  },
  {
   "product": "C[C@@]12C=CC[C@H]1C(=N)CP2",
   "barrier": 97.7,
   "reaction_energy": 9.0,
   "error": 0.8
  }
 ]
}


{
 "reactant": "C=C=CC(N)(Cl)/C(F)=C(/C)Cl",
 "reactions_kcal_mol": [
  {
   "product": "C=C=C=C(N)/C(F)=C(/C)Cl.Cl",
   "barrier": 27.3,
   "reaction_energy": 18.1,
   "error": 0.8,
   "type": "loss of hydrogen chloride"
  },
  {
   "product": "C#CC.C/C(Cl)=C(\\F)C(=N)Cl",
   "barrier": 53.1,
   "reaction_energy": 19.4,
   "error": 0.8
  },
  {
   "product": "C=C[C@@H]1[C@@](F)(C(=C)Cl)[C@@]1(N)Cl",
   "barrier": 64.7,
   "reaction_energy": -1.8,
   "error": 0.8
  },
  {
   "product": "C=C=CC(N)(Cl)C(F)=C=C.Cl",
   "barrier": 85.6,
   "reaction_energy": 31.4,
   "error": 0.8,
   "type": "loss of hydrogen chloride"
  }
 ]
}